[1,4] hydrogen shift: 6 computed examples (gas phase, electronic energies; closed-shell steps only)

(reaction energy, barrier; kJ/mol)
C=COCC(=C)C(F)(F)F | C=C([CH-]/[O+]=C\C)C(F)(F)F | 174 ± 3 | 236 ± 3
C=C(COC)N(C)S | COC/C(C)=[N+](/C)[S-] | -28 ± 2 | 210 ± 2
C=CCO/C=C\CC | C=C[CH-]/[O+]=C\CCC | 154 ± 8 | 243 ± 1
C=CCO/C=C/O | C=C[CH-]/[O+]=C\CO | 145 ± 1 | 222 ± 1
C=C(CCl)CO/C=C\Br | C=C([CH-]/[O+]=C\CBr)CCl | 133 ± 9 | 240 ± 3
C=C1C=CSCSN1[SiH3] | CC1=[N+]([SiH2-])SCSC=C1 | 105 ± 3 | 195 ± 3